Computed barriers and reaction energies (gas phase, no zero-point energy; reactants and products apart; closed-shell steps only; ±2 kJ/mol)

CCC(C)(CC)/C([OH:1])=[N:2]\C → CCC(C)(CC)C(=[O:1])[NH:2]C ([1,3] hydrogen shift): broken O1–H3; formed N2–H3; reaction energy -77 kJ/mol; barrier 127 kJ/mol

---

CCC(C)=C=[CH:1][BH:2][OH:3] → CCC(C)=C=[CH2:1].[BH:2]=[O:3] (fragmentation): broken C1–B2, O3–H4; formed C1–H4; reaction energy +78 kJ/mol; barrier 259 kJ/mol

CCC(C)=[C:1]=[CH:2]B[OH:3] → CC/C(C)=[CH:1]/[CH:2]1B[O:3]1 (rearrangement): broken O3–H4; formed C1–H4, C2–O3; reaction energy +90 kJ/mol; barrier 311 kJ/mol

CCC(=C=[CH:2][BH:3]O)[CH3:1] → CCC(C#[CH:2])=[CH2:1].O[BH2:3] (fragmentation): broken C1–H4, C2–B3; formed B3–H4; reaction energy +171 kJ/mol; barrier 327 kJ/mol

---

CC(Cl)=[C:3]=C[NH2:4].FCCN[N:2]=[CH2:1] → C/C(Cl)=[C:3](\C=[NH:4])[N:2](NCCF)[CH3:1] (addition): broken N4–H5; formed C1–H5, N2–C3; reaction energy -103 kJ/mol; barrier 181 kJ/mol